Loss of methanethiol, calculated (electronic energies, gas phase; products apart; closed-shell steps only)

(reaction energy, barrier; eV)
CSC(C)(F)C(=O)F | C=C(F)C(=O)F.CS | 1.09 ± 0.02 | 2.84 ± 0.09
C#CCC(F)(PC)SC | C#CC/C(F)=P/C.CS | 0.99 ± 0.03 | 2.60 ± 0.03
C#CCC(F)(PC)SC | C#CC/C(F)=P\C.CS | 1.08 ± 0.03 | 2.63 ± 0.03
CS[C@](N)(F)[C@H](C)CF | CC(CF)C(=N)F.CS | 0.54 ± 0.03 | 2.19 ± 0.03
C/C=C/C(O)(CS)OCF | C/C=C/C(=O)OCF.CS | 0.03 ± 0.03 | 3.55 ± 0.03
CSC(C)/C(C)=C(\C)O | C=C/C(C)=C(\C)O.CS | 0.86 ± 0.03 | 2.59 ± 0.09
C=CCP(N)SC | C=CCP=N.CS | 1.84 ± 0.02 | 2.35 ± 0.02
CSC(C)/C(=C\N)CCN | C/C=C(\C=N)CCN.CS | 0.86 ± 0.03 | 1.77 ± 0.03